Calculated reactions, lowest barriers found (gas phase, electronic energies; relative to separate molecules; ±3 kJ/mol)

From C=C1C2NN12.C=CO/N=C\O
- C=CON(C=O)[C@]1(C)[C@H]2NN21: reaction energy -129 kJ/mol; activation energy 147 kJ/mol  (addition)